Calculated reaction path (gas phase, no zero-point energy; ±3 kJ/mol)

C=CN(C)C(NO)/C(O)=C/O → C[C@@H]1[C@H](O)C(=O)[C@H](NO)N1C

23
reactant, positions in Å
C 0.02 2.49 0.79
C 0.00 1.68 -0.26
N 0.86 0.54 -0.36
C 1.76 0.70 -1.50
C 0.09 -0.70 -0.46
N 1.05 -1.81 -0.33
O 1.50 -1.88 1.04
C -1.04 -0.75 0.51
O -0.78 -0.65 1.85
C -2.32 -0.87 0.13
O -3.34 -0.93 1.02
H -0.63 3.36 0.83
H 0.67 2.28 1.63
H -0.66 1.88 -1.11
H 2.37 1.58 -1.34
H 2.40 -0.17 -1.57
H 1.21 0.81 -2.44
H -0.33 -0.84 -1.47
H 0.54 -2.68 -0.44
H 2.36 -1.46 1.00
H 0.12 -0.97 1.98
H -2.62 -0.91 -0.90
H -2.95 -0.89 1.90

23
transition state, 168 kJ/mol above the reactant
C -0.14 1.64 1.30
C -0.14 1.26 -0.05
N 0.85 0.34 -0.50
C 1.38 0.64 -1.82
C 0.30 -1.01 -0.40
N 1.33 -1.96 -0.06
O 1.80 -1.72 1.27
C -0.94 -0.85 0.49
O -0.88 -0.76 1.78
C -2.06 -0.35 -0.13
O -3.09 0.09 0.61
H -0.79 2.46 1.59
H 0.83 1.61 1.78
H -0.72 1.79 -0.80
H 1.87 1.61 -1.81
H 2.12 -0.12 -2.07
H 0.60 0.64 -2.59
H -0.06 -1.34 -1.38
H 0.92 -2.88 -0.01
H 2.69 -1.40 1.12
H -0.55 0.52 1.85
H -2.24 -0.37 -1.20
H -2.80 -0.05 1.53

23
product, -109 kJ/mol relative to the reactant
C -0.04 1.78 1.09
C -0.44 1.04 -0.17
N 0.63 0.14 -0.64
C 1.13 0.38 -1.98
C 0.36 -1.24 -0.34
N 1.46 -1.87 0.38
O 1.56 -1.25 1.67
C -0.95 -1.18 0.43
O -1.37 -1.98 1.23
C -1.64 0.10 0.05
O -2.59 0.52 0.99
H -0.84 2.44 1.42
H 0.85 2.36 0.90
H -0.67 1.76 -0.96
H 1.44 1.42 -2.08
H 2.00 -0.25 -2.16
H 0.38 0.18 -2.76
H 0.21 -1.85 -1.24
H 1.18 -2.82 0.61
H 2.31 -0.66 1.55
H 0.17 1.07 1.89
H -2.11 -0.08 -0.92
H -2.76 -0.23 1.56

Bond lengths, start to saddle to product (Å; atoms in order): O9-H21 0.97, 1.32, 3.48; C1-H21 3.66, 1.31, 1.09; C2-C10 3.47, 2.51, 1.54